Calculated barriers (gas phase, electronic energies; relative to separate molecules; closed-shell steps only)

CC#C[CH2:1][C:2](C)(C)[Cl:3] → CC#C[CH:1]=[C:2](C)C.[ClH:3] (loss of hydrogen chloride): broken C1-H4, C2-Cl3; formed Cl3-H4; barrier 50.0 ± 0.6 kcal/mol

CC#CC[C:1](C)([CH3:2])[Cl:3] → CC#CC[C:1](C)=[CH2:2].[ClH:3] (loss of hydrogen chloride): broken C1-Cl3, C2-H4; formed Cl3-H4; barrier 52.7 ± 0.6 kcal/mol

C[C:1]#C[CH2:2][C:3](C)(Cl)[CH3:4] → C[C:3](Cl)=[CH2:4].C[CH:1]=C=[CH2:2] (fragmentation): broken C2-C3, C4-H5; formed C1-H5; barrier 65.8 ± 0.6 kcal/mol

CC#[C:1][CH2:2][C:3](C)(Cl)[CH3:4] → CC#[C:1][C:3](C)(Cl)[CH2:2][CH3:4] (rearrangement): broken C1-C2, C3-C4; formed C1-C3, C2-C4; barrier 134.4 ± 0.6 kcal/mol

CO/C(=C(\F)[CH2:3]CCl)[CH2:1][Br:2] → COC(/C(F)=[CH:3]\CCl)=[CH2:1].[BrH:2] (loss of hydrogen bromide): broken C1-Br2, C3-H4; formed Br2-H4; barrier 43.3 ± 0.7 kcal/mol

CO/C(=C(\F)[CH2:3]CCl)[CH2:1][Br:2] → COC(/C(F)=[CH:3]/CCl)=[CH2:1].[BrH:2] (loss of hydrogen bromide): broken C1-Br2, C3-H4; formed Br2-H4; barrier 43.4 ± 0.7 kcal/mol

CO/C(CBr)=C(\F)[CH2:1][CH2:2][Cl:3] → CO/C(CBr)=C(\F)[CH:1]=[CH2:2].[ClH:3] (loss of hydrogen chloride): broken C1-H4, C2-Cl3; formed Cl3-H4; barrier 62.9 ± 0.7 kcal/mol

CO/[C:1](CBr)=[C:2](\F)C[CH2:3][Cl:4] → CO[C:1](CBr)([C:2]1(F)C[CH2:3]1)[Cl:4] (rearrangement): broken C3-Cl4; formed C1-Cl4, C2-C3; barrier 66.4 ± 0.7 kcal/mol

C[O:1]/[C:2](=C(\F)CCCl)[CH2:3]Br → C[OH:1].FC(CCCl)=[C:2]=[CH:3]Br (loss of methanol): broken O1-C2, C3-H4; formed O1-H4; barrier 76.1 ± 0.7 kcal/mol

CO/C(=C(\F)[CH2:2][CH2:3]Cl)[CH2:1]Br → CO/C(C(F)=[CH2:2])=[CH:1]\Br.Cl[CH3:3] (loss of chloromethane): broken C1-H4, C2-C3; formed C3-H4; barrier 78.6 ± 2.1 kcal/mol

C/[N:1]=[CH:2]/CO.CP(C)[CH2:3]C → CP(C)[C@H:3](C)[C@H:2](CO)[NH:1]C (addition): broken C3-H4; formed N1-H4, C2-C3; barrier 85.4 ± 0.7 kcal/mol

C[CH2:2][P:3](C)C.OC/C=N/[CH3:1] → C[CH3:2].C[P:3](C)[CH2:1]/N=C/CO (exchange): broken C1-H4, C2-P3; formed C1-P3, H4-C2; barrier 107.0 ± 0.7 kcal/mol

CN=C=[C:2](O)[BH2:1].OC(CCl)[C:4]#[N:3] → CN=C=[C:2](O)/[C:4](C(O)CCl)=[N:3]\[BH2:1] (two become one): broken B1-C2; formed B1-N3, C2-C4; barrier 20.8 ± 0.8 kcal/mol

CC(C)[C@@H](C)S[C@:1]1(C)[CH2:2][O:3]1 → CC(C)[C@@H](C)S[C@@H:1](C)[CH:2]=[O:3] (rearrangement): broken C1-O3, C2-H4; formed C1-H4; barrier 46.0 ± 0.7 kcal/mol

CC(C)[C@@H](C)S[C@:1]1([CH3:2])C[O:3]1 → CC(C)C(C)S[C:1](C[OH:3])=[CH2:2] (rearrangement): broken C1-O3, C2-H4; formed O3-H4; barrier 53.1 ± 0.7 kcal/mol

CC(C)C[N+](=[CH2:1])[B-:2](F)(F)[F:3] → CC(C)CN([CH2:1][F:3])[B:2](F)F ([1,3] shift of a group): broken B2-F3; formed C1-F3; barrier 48.0 ± 0.7 kcal/mol

C=[N+:1]([B-](F)(F)F)[CH2:2][CH:3](C)C → C=[N+:1]([B-](F)(F)F)[C:3](C)(C)[CH3:2] (rearrangement): broken N1-C2, C3-H4; formed N1-C3, C2-H4; barrier 81.5 ± 0.8 kcal/mol

C=[N+:1]([CH2:2]C(C)C)[B-:3](F)(F)[F:4] → C=[N:1][B:3](F)F.CC(C)[CH2:2][F:4] (fragmentation): broken N1-C2, B3-F4; formed C2-F4; barrier 84.0 ± 0.7 kcal/mol

CC(C[N+:2]([B-](F)(F)F)=[CH2:1])[CH3:3] → CC1C[NH+:2]([B-](F)(F)F)[CH2:1][CH2:3]1 (rearrangement): broken C3-H4; formed C1-C3, N2-H4; barrier 91.1 ± 0.7 kcal/mol

C#C/C(=C(\Br)OC)[O:1][CH:2](N)[OH:3] → C#C/C(=C(\Br)OC)[OH:1].N[CH:2]=[O:3] (fragmentation): broken O1-C2, O3-H4; formed O1-H4; barrier 26.3 ± 0.8 kcal/mol

C#C/C([O:1][CH:2](N)[OH:3])=[C:4](\Br)OC → C#CC(=[O:1])[CH:4](Br)OC.N[CH:2]=[O:3] (fragmentation): broken O1-C2, O3-H5; formed C4-H5; barrier 26.8 ± 0.8 kcal/mol

C#C/C(O[CH:1]([NH2:2])[OH:3])=C(\Br)OC → C#C/C(O[CH:1]=[O:3])=C(\Br)OC.[NH3:2] (loss of ammonia): broken C1-N2, O3-H4; formed N2-H4; barrier 43.4 ± 0.8 kcal/mol

C#C/C(O[CH:1]([NH2:2])[OH:3])=C(\Br)OC → C#C/C(O[CH:1]=[NH:2])=C(\Br)OC.[OH2:3] (loss of water): broken C1-O3, N2-H4; formed O3-H4; barrier 52.3 ± 0.8 kcal/mol

FCC[C:1]1(Cl)C=N[O:2][CH2:3][O:4]1 → FCC/[C:1](Cl)=C\N=[O:2].[CH2:3]=[O:4] (retro-[4+2] cycloaddition): broken C1-O4, O2-C3; barrier 57.3 ± 0.7 kcal/mol

FCC[C:1]1([Cl:2])C=N[O:3][CH2:4]O1 → FCC/[C:1](=C/N=[O:3])O[CH2:4][Cl:2] (rearrangement): broken C1-Cl2, O3-C4; formed Cl2-C4; barrier 61.2 ± 0.7 kcal/mol

ClC1([CH2:3][CH2:2][F:1])C=NOCO1 → ClC1([CH:3]=[CH2:2])C=NOCO1.[FH:1] (loss of hydrogen fluoride): broken F1-C2, C3-H4; formed F1-H4; barrier 69.7 ± 0.7 kcal/mol

FCC[C:1]1(Cl)C=[N:2]O[CH2:3][O:4]1 → FCC/[C:1](Cl)=C\[NH:2]O[CH:3]=[O:4] (rearrangement): broken C1-O4, C3-H5; formed N2-H5; barrier 84.6 ± 0.7 kcal/mol

FCC[C:1]1(Cl)C=[N:2]O[CH2:3][O:4]1 → FCC/[C:1](Cl)=C/[NH:2]O[CH:3]=[O:4] (rearrangement): broken C1-O4, C3-H5; formed N2-H5; barrier 87.8 ± 0.8 kcal/mol

CP(Br)C[CH:2]=[CH2:1].CSN1CC[NH:3]1 → CSN1CC[N:3]1[CH2:1][CH2:2]CP(C)Br (addition): broken N3-H4; formed C1-N3, C2-H4; barrier 44.6 ± 0.9 kcal/mol

C/N=N/[S:1][CH:2]1CCC1=C=[NH:3] → C(C1=[CH:2]CC1)#[N:3].C/N=N/[SH:1] (fragmentation): broken S1-C2, N3-H4; formed S1-H4; barrier 48.2 ± 0.7 kcal/mol

C/[N:1]=N/[S:2][CH:3]1C(=C=N)C[CH2:4]1 → C[NH:1]N=[S:2].N=C=C1C[CH:4]=[CH:3]1 (fragmentation): broken S2-C3, C4-H5; formed N1-H5; barrier 51.4 ± 0.7 kcal/mol

C/N=N/SC1CC[C:1]1=[C:2]=[NH:3] → C/N=N/S[C@@H]1CC[C@:1]12[CH:2]=[N:3]2 (rearrangement): broken N3-H4; formed C1-N3, C2-H4; barrier 64.6 ± 0.7 kcal/mol

NC(F)[C:4](Cl)=[CH2:3].O=CC1C([SH:2])=[CH:1]1 → N[C@H](F)[C@:4](Cl)([C@@H:1]1C(=[S:2])[C@H]1C=O)[CH3:3] (addition): broken S2-H5; formed C1-C4, H5-C3; barrier 24.9 ± 0.8 kcal/mol

NC(F)[C:4](Cl)=[CH2:3].O=CC1C([SH:2])=[CH:1]1 → N[C@H](F)[C@:4](Cl)([C@H:1]1C(=[S:2])[C@H]1C=O)[CH3:3] (addition): broken S2-H5; formed C1-C4, H5-C3; barrier 27.4 ± 0.9 kcal/mol

NC(F)[C:4](Cl)=[CH2:3].O=CC1C([SH:2])=[CH:1]1 → N[C@@H](F)[C@@:4](Cl)([C@H:1]1C(=[S:2])[C@H]1C=O)[CH3:3] (addition): broken S2-H5; formed C1-C4, H5-C3; barrier 28.2 ± 0.8 kcal/mol

C/C([OH:3])=[C:4](/C)F.O=C1NB[C:2]1=[O:1] → CC(=[O:3])[C@@:4](C)(F)[C@:2]1([OH:1])BNC1=O (addition): broken O3-H5; formed O1-H5, C2-C4; barrier 6.7 ± 0.8 kcal/mol

C/[C:3](O)=C(\F)[CH3:4].O=C1BN[C:1]1=[O:2] → C[C@:3](O)(C(F)=[CH2:4])[C@:1]1([OH:2])NBC1=O (addition): broken C4-H5; formed C1-C3, O2-H5; barrier 30.1 ± 0.9 kcal/mol

C/[C:4](F)=C(\O)[CH3:3].O=C1BN[C:1]1=[O:2] → C[C@:4](F)(C(O)=[CH2:3])[O:2][C@H:1]1NBC1=O (addition): broken C3-H5; formed C1-H5, O2-C4; barrier 45.5 ± 0.8 kcal/mol